Computed reactions and their energies (gas phase, no zero-point energy; relative to separate molecules; products apart, ions in contact; ±4 kJ/mol)

reaction, reaction energy (kJ/mol)
CNC1=C(C)S1.COC(=O)CS >> C/N=C1\SC1C.CO/C(O)=C/S  -28
CNC1=C(C)S1.COC(=O)CS >> C/[NH+]=C1\SC1(C)C.O=C([O-])CS  -76